Computed activation energies (gas phase, electronic energies; relative to separate molecules; closed-shell steps only; from a machine-learned potential)

Reactions of C[O+]=C1C=CC(=CC(C)(C)C)C=C1

| product | barrier (kJ/mol) |
|---|---|
| C[O+]=C1C=CC2(C=C1)C(C)C2(C)C | 90 ± 2 |

---

Reactions of C[C@@H](N)[C@@H](N)C=O

| product | barrier (kJ/mol) |
|---|---|
| CC=N.N/C=C/O | 188 ± 2 |
| C=CN.N/C=C\O | 198 ± 2 |
| CC(N)/C(N)=C\O | 206 ± 2 |
| C[C@H]1N[C@@H](O)[C@@H]1N | 212 ± 2 |
| CC(N)C=N.[C-]#[O+].[H][H] | 305 ± 2 |
| C/C(N)=C/C=O.N | 310 ± 2 |
| C=CC(N)C=O.N | 329 ± 2 |

---

Reactions of C=CCCC(O)(OC)N(C)C

| product | barrier (kJ/mol) |
|---|---|
| C=CCCC(=O)N(C)C.CO | 133 ± 3 |
| C=CC/C=C(\OC)N(C)C.O | 212 ± 3 |
| CO[C@@]1(N(C)C)CC[C@@H](C)O1 | 219 ± 3 |
| COC1(N(C)C)CCCCO1 | 285 ± 3 |

---

Reactions of C=C(C)C(/C=N/C)CC

| product | barrier (kJ/mol) |
|---|---|
| C=C.C=C(C)/C=C/NC | 238 ± 3 |
| C#CC.CC/C=C\NC | 290 ± 3 |
| C=C(C)/C(=C\NC)CC | 297 ± 3 |
| CC[C@@]1(/C=N/C)C[C@H]1C | 314 ± 3 |

---

Reactions of CC1=C(Br)[C@@H](C)S[C@@H]1C

| product | barrier (kJ/mol) |
|---|---|
| C/C=C(/C)[C@@]1(Br)S[C@@H]1C | 293 ± 9 |
| CC1=C[C@@](C)(Br)S[C@@H]1C | 333 ± 9 |

---

Reactions of N/N=C1C=C\1Br.NC1NC1=S

| product | barrier (kJ/mol) |
|---|---|
| N/N=C1/[C@@H](Br)[C@@H]1SC1=N[C@@H]1N | 77 ± 3 |
| N/N=C1\C[C@@]1(Br)N1C(=S)[C@H]1N | 137 ± 3 |

---

Reactions of CO[C@@H]1N=C(C)N(N)C[C@@H]1N

| product | barrier (kJ/mol) |
|---|---|
| C=O.C[C@@H]1N=C[C@@H](N)CN1N | 260 ± 3 |
| CO/C=N/C(C)N(N)CC=N | 280 ± 3 |
| CO/C(=N/C(C)=N/N)C(C)N | 380 ± 9 |

---

Reactions of CN(Br)CN.N=C=C(N)N

| product | barrier (kJ/mol) |
|---|---|
| CN(Br)CN.N=CC(=N)N | 123 ± 3 |

---

Reactions of C=C1C=C(F)NCC1

| product | barrier (kJ/mol) |
|---|---|
| CC1=CC(F)=NCC1 | 300 ± 2 |
| FC12C=C(CCN1)C2 | 318 ± 2 |
| C=C1C=C=NCC1.F | 325 ± 2 |
| C=CC(=C)/C=C(\N)F | 326 ± 2 |
| C=C1C#CNCC1.F | 419 ± 2 |

---

Reactions of C/C=N\N.N/C=C(/O)CN

| product | barrier (kJ/mol) |
|---|---|
| C[C@@H](NN)[C@H](N)/C(O)=C/N | 130 ± 3 |
| CC(N=N)C(O)(CN)CN | 136 ± 3 |
| CCN(N)C(O)(C=N)CN | 165 ± 9 |
| C=CN(N)C(O)(CN)CN | 183 ± 3 |

---

Reactions of N/C=C(\C=S)CC=S

| product | barrier (kJ/mol) |
|---|---|
| N[C@@H]1S[C@H]2CC1=CS2 | 110 ± 2 |
| NC1SCC=C1C=S | 184 ± 2 |
| N=C[C@@]1(C=S)C[C@H]1S | 216 ± 2 |
| N=CC(C=S)CC=S | 273 ± 2 |

---

Reactions of COC(O)(CC#N)Oc1ccccc1

| product | barrier (kJ/mol) |
|---|---|
| COC(=O)CC#N.Oc1ccccc1 | 142 ± 4 |
| COC(=O)CC#N.O=C1C=CC=CC1 | 147 ± 4 |
| C=C=N.COC(=O)Oc1ccccc1 | 211 ± 4 |
| CO/C(O)=C\C#N.O=C1C=CC=CC1 | 278 ± 4 |